Computed activation energies (gas phase, electronic energies; machine-learned potential, ±2 kJ/mol)

Reactions of COC1CC=C1N

| product | barrier (kJ/mol) |
|---|---|
| C=C/C(N)=C/OC | 123 |
| COCCC=C=N | 404 |